[R]CC(=O)Cl with hydrogen sulfide: computed barriers against R (gas phase, electronic energies; relative to separate molecules; lowest routes found)

R = tert-butyl: CC(C)(C)CC(=O)Cl.S → CC(C)(C)CC(=O)S.Cl

barrier, kcal/mol
O=C(Cl)CC1CC1.S → Cl.O=C(S)CC1CC1: 26.9 ± 0.6
O=C(Cl)Cc1ccc(F)cc1.S → Cl.O=C(S)Cc1ccc(F)cc1: 27.2 ± 0.8
CC(C)(C)CC(=O)Cl.S → CC(C)(C)CC(=O)S.Cl: 27.3 ± 0.6
CC(=O)CCC(=O)Cl.S → CC(=O)CCC(=O)S.Cl: 27.4 ± 0.6
O=C(Cl)Cc1ccc(Cl)cc1.S → Cl.O=C(S)Cc1ccc(Cl)cc1: 27.4 ± 0.8
O=C(Cl)CCc1ccccc1.S → Cl.O=C(S)CCc1ccccc1: 27.6 ± 0.8
CC(=O)Cl.S → CC(=O)S.Cl: 28.9 ± 0.3
O=C(Cl)CF.S → Cl.O=C(S)CF: 29.0 ± 0.4
O=C(Cl)CC(F)F.S → Cl.O=C(S)CC(F)F: 29.9 ± 0.6
COC(=O)CC(=O)Cl.S → COC(=O)CC(=O)S.Cl: 31.4 ± 0.6